Computed reactions, easiest found (electronic energies, gas phase; reactants and products apart; closed-shell steps only)

{
  "reactant": "CSN(O)C(=S)C(O)CF",
  "reactions_kcal_mol": [
    {
      "product": "C=S.O/N=C(/S)C(O)CF",
      "reaction_energy": 22.5,
      "barrier": 44.1,
      "error": 0.7
    },
    {
      "product": "C=S.O/N=C(\\S)C(O)CF",
      "reaction_energy": 20.1,
      "barrier": 46.4,
      "error": 0.7
    },
    {
      "product": "CSN(O)[C@]1(S)O[C@H]1CF",
      "reaction_energy": 31.0,
      "barrier": 53.8,
      "error": 0.7
    },
    {
      "product": "CSN(O)/C(S)=C(\\O)CF",
      "reaction_energy": 15.3,
      "barrier": 61.0,
      "error": 0.7,
      "type": "[1,3] hydrogen shift"
    },
    {
      "product": "C=C(O)C(=S)N(O)SC.F",
      "reaction_energy": 11.1,
      "barrier": 69.0,
      "error": 0.7,
      "type": "loss of hydrogen fluoride"
    }
  ]
}

{
  "reactant": "FCOC1CC=CC1",
  "reactions_kcal_mol": [
    {
      "product": "C=O.FC1CC=CC1",
      "reaction_energy": 15.7,
      "barrier": 77.1,
      "error": 0.6,
      "type": "loss of formaldehyde"
    }
  ]
}

{
  "reactant": "C=C(Cl)C(=O)Cl.CC1=C(C=O)N1",
  "reactions_kcal_mol": [
    {
      "product": "CC1=N[C@]1(C=O)[C@@](C)(Cl)C(=O)Cl",
      "reaction_energy": -61.6,
      "barrier": 7.9,
      "error": 0.9,
      "type": "addition"
    },
    {
      "product": "C[C@]12N[C@@]1(C=O)CC(Cl)=C(Cl)O2",
      "reaction_energy": -61.0,
      "barrier": 10.1,
      "error": 0.9,
      "type": "[4+2] cycloaddition"
    },
    {
      "product": "C[C@@](Cl)(C(=O)Cl)[C@@]1(C)N=C1C=O",
      "reaction_energy": -50.9,
      "barrier": 14.6,
      "error": 0.8,
      "type": "addition"
    },
    {
      "product": "C=C(Cl)[C@]1(Cl)OC=C2N[C@]2(C)O1",
      "reaction_energy": -9.3,
      "barrier": 21.7,
      "error": 0.8,
      "type": "[4+2] cycloaddition"
    }
  ]
}

{
  "reactant": "CCCC1COCN1",
  "reactions_kcal_mol": [
    {
      "product": "C=NC(CO)CCC",
      "reaction_energy": 6.9,
      "barrier": 67.5,
      "error": 0.6
    },
    {
      "product": "CC/C=C/COCN",
      "reaction_energy": 11.5,
      "barrier": 73.2,
      "error": 0.6
    },
    {
      "product": "C1=NCOC1.CCC",
      "reaction_energy": 15.7,
      "barrier": 90.4,
      "error": 2.1
    },
    {
      "product": "CC/C=C/NCOC",
      "reaction_energy": 15.6,
      "barrier": 104.7,
      "error": 0.6
    }
  ]
}

{
  "reactant": "C=NC(C)(/C=C/C)CN",
  "reactions_kcal_mol": [
    {
      "product": "C=N.C=N/C(C)=C\\CC",
      "reaction_energy": 21.5,
      "barrier": 49.6,
      "error": 0.6
    },
    {
      "product": "C/C=C/C(C)=N/C.C=N",
      "reaction_energy": 17.3,
      "barrier": 51.2,
      "error": 0.6
    },
    {
      "product": "C[C@H]1CN2[C@H]1[C@@]2(C)CN",
      "reaction_energy": 17.9,
      "barrier": 60.4,
      "error": 2.1
    },
    {
      "product": "C=C[C@H]1N(C)[C@]1(C)CN",
      "reaction_energy": 15.0,
      "barrier": 60.9,
      "error": 0.7
    },
    {
      "product": "C=C[C@H]1N(C)[C@@]1(C)CN",
      "reaction_energy": 14.0,
      "barrier": 67.9,
      "error": 0.6
    },
    {
      "product": "C=N[C@]1(C)CN[C@H]1CC",
      "reaction_energy": 6.5,
      "barrier": 78.7,
      "error": 0.7
    },
    {
      "product": "C=N.C=NC(C)/C=C/C",
      "reaction_energy": 23.3,
      "barrier": 101.8,
      "error": 0.7
    }
  ]
}

{
  "reactant": "CB1C[C@]1(C)[C@@H](C)ON",
  "reactions_kcal_mol": [
    {
      "product": "C=C(CBC)C(C)ON",
      "reaction_energy": -9.2,
      "barrier": 20.7,
      "error": 0.6
    }
  ]
}

{
  "reactant": "FC1C/C1=C/Cl.O=C=C(F)S",
  "reactions_kcal_mol": [
    {
      "product": "O=C(C(F)=S)[C@]1(CCl)C[C@H]1F",
      "reaction_energy": -58.3,
      "barrier": 17.1,
      "error": 0.8,
      "type": "addition"
    }
  ]
}

{
  "reactant": "CC1(Br)C=N1.CS/C(C)=N/O",
  "reactions_kcal_mol": [
    {
      "product": "CS[C@](C)(N=O)N1C[C@]1(C)Br",
      "reaction_energy": -5.6,
      "barrier": 42.6,
      "error": 0.8,
      "type": "addition"
    }
  ]
}